Calculated reactions, lowest barriers found (electronic energies, gas phase; relative to the pair in contact; ±0.02 eV)

From CC#[O+].O=C1C=C(CO)C(=O)O1

| product | reaction energy (eV) | barrier (eV) |
|---|---|---|
| CC(=O)OC(=O)/C(=C\C#[O+])CO | 0.48 | 0.63 |
| C=C=[O+]C1(CO)CC(=O)OC1=O | 1.89 | 2.41 |